Computed barriers for different R in [R]c1ccco1 with nitrone ([3+2] cycloaddition) (gas phase, no zero-point energy; relative to separate molecules; lowest routes found; ±0.04 eV)

R = hydroxy: C=[N+](C)[O-].Oc1ccco1 → CN1C[C@H]2C=C(O)O[C@H]2O1

| R | barrier (eV) | reaction energy (eV) |
|---|---|---|
| methylsulfinyl | 0.85 | -1.05 |
| 2-oxopropyl | 0.85 | -1.05 |
| allyl | 0.86 | -1.00 |
| hydroxy | 0.87 | -1.15 |
| H | 0.87 | -0.93 |
| chloromethyl | 0.93 | -0.97 |